Isomers by computed energy, kcal/mol (gas phase, no zero-point energy; best shapes found; ±0.6 kcal/mol)

isomer,energy
CC(=O)C(N)=C(C)C,0.0
CC(=O)C(C)(C)[C]N,33.2
CC1(C)C(=N)C1(C)O,34.7

---

isomer,energy
CC(=O)OC(O)CCl,0.0
CC(=O)OCC(O)Cl,3.6
CC(=O)OC(Cl)CO,7.5
C[C@]1(O)OC[C@H](Cl)O1,12.5
C=C(O)OC(Cl)CO,33.9